Easiest reactions found, calculated (gas phase, no zero-point energy; reactants and products apart; closed-shell steps only)

Start: C#CC(O)(CC)SN

| product | barrier (kJ/mol) | reaction energy (kJ/mol) |
|---|---|---|
| C=C(SN)C(=O)CC | 195 ± 2 | -122 ± 2 |
| C=C.C=C=C(O)SN | 250 ± 2 | 113 ± 2 |
| C#C.CCC(=O)SN | 283 ± 3 | 21 ± 2 |
| C#CC(=O)SN.CC | 379 ± 2 | 30 ± 2 |


Start: C=C=CC(N)=C=N

| product | barrier (kJ/mol) | reaction energy (kJ/mol) |
|---|---|---|
| C=C1C=C(N)C1=N | 97 ± 2 | -111 ± 2 |
| C=C1C=C(N)[C]N1 | 111 ± 2 | -73 ± 2 |
| C=C/C=C(/N)C#N | 126 ± 2 | -190 ± 2 |
| C#C/C=C(/N)C=N | 177 ± 3 | -80 ± 2 |
| C=C=CC(=N)C=N | 209 ± 2 | -63 ± 2 |
| C=C=CC1(N)C=N1 | 259 ± 2 | 52 ± 2 |


Start: C=CC[C@H]1NC[C@H](C)N1SC

| product | barrier (kJ/mol) | reaction energy (kJ/mol) |
|---|---|---|
| C=CC[C@H]1NC[C@H](C)N1.C=S | 236 ± 3 | 84 ± 3 |
| CSN1[C@@H](C)CN2[C@@H]1C[C@H]2C | 370 ± 3 | 19 ± 3 |
| C=CCC(N=C)N(CC)SC | 460 ± 3 | 75 ± 3 |


Start: C[C@H]1CO[C@@](C)([SiH3])CS1

| product | barrier (kJ/mol) | reaction energy (kJ/mol) |
|---|---|---|
| C[C@H]1CO[SiH2][C@H](C)CS1 | 219 ± 3 | -161 ± 3 |
| C/C=C/OC(C)([SiH3])CS | 329 ± 9 | 85 ± 3 |
| C/C([SiH3])=C\SC(C)CO | 334 ± 3 | 26 ± 3 |
| C=C(C)SCC(C)(O)[SiH3] | 339 ± 3 | 39 ± 3 |


Start: CC1=C2[C@H](Br)CC[C@@]12C=S

| product | barrier (kJ/mol) | reaction energy (kJ/mol) |
|---|---|---|
| C=C=C1/C(=C/S)CCC1Br | 139 ± 3 | -119 ± 3 |
| Br.CC1=C2C=CCC12C=S | 213 ± 3 | 92 ± 3 |
| C=C1[C@]23CC[C@@H](Br)[C@]12SC3 | 257 ± 9 | -49 ± 3 |


Start: COC(=C=C=S)B(C)C

| product | barrier (kJ/mol) | reaction energy (kJ/mol) |
|---|---|---|
| C/[O+]=C(/C)[B-](C)=C=C=S | 213 ± 3 | 44 ± 3 |
| CB(C)C(=O)C(C)=C=S | 227 ± 3 | -92 ± 3 |
| C=O.CB(C)C#CC=S | 237 ± 3 | 66 ± 3 |
| CCBC(=C=C=S)OC | 271 ± 3 | 66 ± 3 |
| CSC#CC(=O)B(C)C | 272 ± 3 | -5 ± 3 |


Start: CCOC(C)(N)C=S

| product | barrier (kJ/mol) | reaction energy (kJ/mol) |
|---|---|---|
| C/C(N)=C\S.CC=O | 135 ± 2 | 21 ± 2 |
| CC1(N)CS1.CC=O | 198 ± 2 | 17 ± 2 |
| C/C([NH3+])=C/[S-].CC=O | 216 ± 3 | 93 ± 2 |
| CC(=N)C=S.CCO | 222 ± 2 | 54 ± 2 |
| CC(N)=C=S.CCO | 260 ± 2 | 99 ± 2 |
| CCOC(C)([NH3+])[C-]=S | 279 ± 2 | 275 ± 3 |


Start: Clc1ncno1.O=C1C=CN=N1

| product | barrier (kJ/mol) | reaction energy (kJ/mol) |
|---|---|---|
| O=C1[C@H]2C=NN1[C@@H]1N=C(Cl)ON12 | 134 ± 4 | 34 ± 4 |
| [O-]C1=NN=CC1[n+]1cnoc1Cl | 134 ± 4 | 86 ± 4 |